Lowest calculated barriers found (gas phase, electronic energies; reactants and products apart; closed-shell steps only; from a machine-learned potential)

# NC1(P)COC1=O
* C=C(N)P.O=C=O, barrier 168 ± 2 kJ/mol, reaction energy -77 ± 2 kJ/mol
* N=C(P)CO.[C-]#[O+], barrier 221 ± 2 kJ/mol, reaction energy 35 ± 2 kJ/mol
* COC(=O)C(N)=P, barrier 234 ± 9 kJ/mol, reaction energy -43 ± 2 kJ/mol
* NC1(CO)PC1=O, barrier 250 ± 2 kJ/mol, reaction energy 102 ± 2 kJ/mol

* * *

# CC1[BH2-][NH+]1C.ClC1=COPC1
* CC1C(C2(Cl)CP2)O[BH2-][NH+]1C, barrier 255 ± 3 kJ/mol, reaction energy -151 ± 3 kJ/mol

* * *

# C=CC(C=O)(CC)C(F)=C=O
* C/C=C(\C=O)C(F)=C=O.C=C, barrier 230 ± 3 kJ/mol, reaction energy 67 ± 3 kJ/mol
* C=C.C=C/C(C=O)=C(/F)C=O, barrier 233 ± 3 kJ/mol, reaction energy 44 ± 3 kJ/mol
* C=C[C@@]1(C=O)CCC(=O)[C@H]1F, barrier 233 ± 3 kJ/mol, reaction energy -135 ± 3 kJ/mol
* CC/C(C=O)=C\COC#CF, barrier 257 ± 3 kJ/mol, reaction energy 175 ± 3 kJ/mol
* C=CC1(C=O)CCC(O)=C1F, barrier 277 ± 3 kJ/mol, reaction energy -103 ± 3 kJ/mol
* C#C.CC/C(C=O)=C(/F)C=O, barrier 279 ± 3 kJ/mol, reaction energy 91 ± 3 kJ/mol
* C=C=C(C=O)CC.OC#CF, barrier 354 ± 3 kJ/mol, reaction energy 275 ± 3 kJ/mol

* * *

# S=C(OCl)OC1CN1
* C1=NC1.O=C(S)OCl, barrier 110 ± 2 kJ/mol, reaction energy 65 ± 2 kJ/mol
* C=CNSC(=O)OCl, barrier 193 ± 3 kJ/mol, reaction energy -92 ± 2 kJ/mol
* C1=CN1.O=C(S)OCl, barrier 251 ± 2 kJ/mol, reaction energy 205 ± 2 kJ/mol
* C/N=C/OC(=S)OCl, barrier 273 ± 2 kJ/mol, reaction energy -42 ± 2 kJ/mol

* * *

# CC(C)=NO.CC(O)OCBr
* CC(OCBr)OC(C)(C)NO, barrier 188 ± 3 kJ/mol, reaction energy -1 ± 3 kJ/mol

* * *

# C=CC(=C=O)C(N)(N)O
* C=CC=C=O.NC(N)=O, barrier 140 ± 3 kJ/mol, reaction energy -33 ± 3 kJ/mol
* C=CC(=C=O)C(N)=O.N, barrier 165 ± 3 kJ/mol, reaction energy -21 ± 3 kJ/mol
* C=CC(=C=O)C(=N)N.O, barrier 175 ± 3 kJ/mol, reaction energy 26 ± 3 kJ/mol

* * *

# CNSCC(C)OC
* C=CCSNC.CO, barrier 289 ± 2 kJ/mol, reaction energy 77 ± 2 kJ/mol

* * *

# C=C1OCC2=C(CC2)O1
* C=C1CCC1=O.C=C=O, barrier 124 ± 2 kJ/mol, reaction energy -5 ± 2 kJ/mol
* C[C@@]12OC=C3CC[C@]31O2, barrier 326 ± 2 kJ/mol, reaction energy 43 ± 2 kJ/mol